Hydrogen transfer between molecules, calculated (electronic energies, gas phase; relative to separate molecules; closed-shell steps only)

(barrier; kJ/mol)
O=CCC(=O)O.[CH2-][S+](C)C → C[S+](C)C.O=C(O)/C=C\[O-]: 6 ± 3
CC1=C(Cl)NO1.NCNO → CC1O[NH+]=C1Cl.NC[N-]O: 183 ± 9
C=C=C=CS.O=C1CCN1O → CC#CC=[SH+].[O-]C1=CCN1O: 189 ± 9
C/C=N/N.C=C(Cl)N(C)P → C=C(Cl)[N+](C)=P.CC[N-]N: 142 ± 9